[R]COC(=O)OC with methanol: calculated barriers against R (gas phase, no zero-point energy; reactants and products apart; lowest routes found; ±0.6 kcal/mol)

R = chloro: CO.COC(=O)OCCl → COC(=O)OC.OCCl

barrier, reaction energy (kcal/mol)
R = fluoro, 40.8, -1.9
R = chloro, 44.3, -4.5
R = ethyl, 47.8, 0.0
R = isopropyl, 48.9, +0.1
R = dimethylphosphino, 49.5, 0.0